Calculated reactions, lowest barriers found (gas phase, electronic energies; products apart; closed-shell steps only)

reactant: CN[Si@@H]1CNC[C@@]1(C)Br
product: Br.CN[SiH]1CNC=C1C
reaction energy: 12.0 ± 0.6 kcal/mol
barrier: 44.5 ± 0.6 kcal/mol

reactant: CN[Si@@H]1CNC[C@@]1(C)Br
product: CC1(Br)CNC=[SiH]1.CN
reaction energy: 61.2 ± 0.6 kcal/mol
barrier: 71.0 ± 0.7 kcal/mol

reactant: CN[Si@@H]1CNC[C@@]1(C)Br
product: CN[Si@]1(C)NC[C@@]1(C)Br
reaction energy: -21.6 ± 0.6 kcal/mol
barrier: 78.0 ± 0.7 kcal/mol

reactant: CN[Si@@H]1CNC[C@@]1(C)Br
product: C=NCC(C)(Br)[SiH2]NC
reaction energy: 17.2 ± 0.6 kcal/mol
barrier: 80.0 ± 0.7 kcal/mol

reactant: CN[Si@@H]1CNC[C@@]1(C)Br
product: C/N=[SiH]/C(C)(Br)CNC
reaction energy: 43.5 ± 0.6 kcal/mol
barrier: 81.0 ± 0.6 kcal/mol

reactant: CN[Si@@H]1CNC[C@@]1(C)Br
product: C/N=[SiH]/CNCC(C)Br
reaction energy: 42.9 ± 0.6 kcal/mol
barrier: 86.8 ± 0.7 kcal/mol


reactant: C=C(SC)C(C)CN
product: C/C=C(/C)SC.C=N
reaction energy: 22.7 ± 0.6 kcal/mol
barrier: 48.4 ± 0.6 kcal/mol

reactant: C=C(SC)C(C)CN
product: CS[C@@H]1CNC[C@@H]1C
reaction energy: -5.3 ± 0.6 kcal/mol
barrier: 63.4 ± 0.6 kcal/mol

reactant: C=C(SC)C(C)CN
product: C#CC(C)CN.CS
reaction energy: 37.5 ± 0.6 kcal/mol
barrier: 91.6 ± 2.1 kcal/mol

reactant: C=C(SC)C(C)CN
product: C=C(CC)SC.C=N
reaction energy: 23.0 ± 0.6 kcal/mol
barrier: 104.6 ± 0.6 kcal/mol


reactant: C=NNCC(C)=S
product: C=C(C)SCN=N
reaction energy: 2.5 ± 0.5 kcal/mol
barrier: 30.4 ± 0.5 kcal/mol

reactant: C=NNCC(C)=S
product: C=C1CNNCS1
reaction energy: -5.7 ± 0.5 kcal/mol
barrier: 38.1 ± 0.5 kcal/mol

reactant: C=NNCC(C)=S
product: CC1CN=NCS1
reaction energy: -8.7 ± 0.5 kcal/mol
barrier: 49.7 ± 0.5 kcal/mol

reactant: C=NNCC(C)=S
product: CC1(S)CN=NC1
reaction energy: -15.9 ± 0.5 kcal/mol
barrier: 55.5 ± 0.5 kcal/mol

reactant: C=NNCC(C)=S
product: C=NN/C=C(\C)S
reaction energy: 1.1 ± 0.5 kcal/mol
barrier: 56.6 ± 0.5 kcal/mol

reactant: C=NNCC(C)=S
product: C/N=N/CC(C)=S
reaction energy: -0.3 ± 0.5 kcal/mol
barrier: 65.1 ± 0.5 kcal/mol


reactant: CCCCOC(C)(N)O
product: CC(N)=O.CCCCO
reaction energy: -0.9 ± 0.6 kcal/mol
barrier: 34.6 ± 0.6 kcal/mol

reactant: CCCCOC(C)(N)O
product: CCCCOC(C)=O.N
reaction energy: -5.2 ± 0.6 kcal/mol
barrier: 38.6 ± 0.6 kcal/mol

reactant: CCCCOC(C)(N)O
product: CCCCOC(C)=N.O
reaction energy: 6.3 ± 0.6 kcal/mol
barrier: 52.0 ± 0.6 kcal/mol

reactant: CCCCOC(C)(N)O
product: CC(=N)O.CCCCO
reaction energy: 9.7 ± 0.6 kcal/mol
barrier: 52.5 ± 0.6 kcal/mol

reactant: CCCCOC(C)(N)O
product: C.CCCCOC(=N)O
reaction energy: 7.2 ± 0.6 kcal/mol
barrier: 93.9 ± 0.6 kcal/mol


reactant: O=CCC1=CNC1
product: C=C(C=N)CC=O
reaction energy: -21.5 ± 0.5 kcal/mol
barrier: 30.0 ± 0.5 kcal/mol

reactant: O=CCC1=CNC1
product: [O-]C/C=C1\C=[NH+]C1
reaction energy: 49.9 ± 0.5 kcal/mol
barrier: 52.9 ± 0.5 kcal/mol

reactant: O=CCC1=CNC1
product: C=C1CNC1C=O
reaction energy: -2.6 ± 0.5 kcal/mol
barrier: 60.0 ± 0.5 kcal/mol

reactant: O=CCC1=CNC1
product: O[C@@H]1C[C@]12C=NC2
reaction energy: 12.3 ± 0.5 kcal/mol
barrier: 63.4 ± 0.5 kcal/mol

reactant: O=CCC1=CNC1
product: O[C@@H]1CC2=CN[C@@H]21
reaction energy: 39.5 ± 0.5 kcal/mol
barrier: 63.7 ± 0.5 kcal/mol

reactant: O=CCC1=CNC1
product: O/C=C/C1=CNC1
reaction energy: 3.6 ± 0.5 kcal/mol
barrier: 66.0 ± 0.5 kcal/mol


reactant: CO/C=C(/C)C(C)(CS)SCl
product: CO[C@@H]1SC[C@](C)(SCl)[C@@H]1C
reaction energy: -17.8 ± 0.8 kcal/mol
barrier: 46.7 ± 0.8 kcal/mol

reactant: CO/C=C(/C)C(C)(CS)SCl
product: C=S.CO/C=C(/C)[C-](C)[SH+]Cl
reaction energy: 50.3 ± 0.8 kcal/mol
barrier: 60.0 ± 0.8 kcal/mol

reactant: CO/C=C(/C)C(C)(CS)SCl
product: C=C(CS)/C(C)=C\OC.SCl
reaction energy: 23.4 ± 0.8 kcal/mol
barrier: 66.3 ± 0.8 kcal/mol


reactant: C/C=C(\O)CNOC
product: C/C=C(\O)C=N.CO
reaction energy: -19.3 ± 0.6 kcal/mol
barrier: 61.5 ± 0.6 kcal/mol

reactant: C/C=C(\O)CNOC
product: CCC1(O)CN1OC
reaction energy: 10.4 ± 0.6 kcal/mol
barrier: 75.7 ± 0.6 kcal/mol


reactant: C=CC(C)(C)C(C)(O)CC
product: CC=C(C)C.CCC(C)=O
reaction energy: 4.7 ± 0.4 kcal/mol
barrier: 42.5 ± 0.4 kcal/mol

reactant: C=CC(C)(C)C(C)(O)CC
product: C/C=C(/C)O.CC=C(C)C
reaction energy: 15.3 ± 0.4 kcal/mol
barrier: 58.2 ± 0.4 kcal/mol

reactant: C=CC(C)(C)C(C)(O)CC
product: C=CC(C)C.CCC(C)=O
reaction energy: 7.7 ± 0.4 kcal/mol
barrier: 83.5 ± 0.5 kcal/mol

reactant: C=CC(C)(C)C(C)(O)CC
product: C.C=CC(C)(C)C(=O)CC
reaction energy: 6.5 ± 0.4 kcal/mol
barrier: 84.8 ± 0.4 kcal/mol

reactant: C=CC(C)(C)C(C)(O)CC
product: C=CC(C)(C)C(C)=O.CC
reaction energy: 7.7 ± 0.4 kcal/mol
barrier: 85.4 ± 0.4 kcal/mol

reactant: C=CC(C)(C)C(C)(O)CC
product: C/C=C(/C)O.C=CC(C)C
reaction energy: 18.3 ± 0.4 kcal/mol
barrier: 96.3 ± 0.5 kcal/mol

reactant: C=CC(C)(C)C(C)(O)CC
product: C=C(O)CC.C=CC(C)C
reaction energy: 19.4 ± 0.4 kcal/mol
barrier: 97.3 ± 0.4 kcal/mol